Calculated reactions, lowest barriers found (electronic energies, gas phase; relative to separate molecules; ±0.8 kcal/mol)

**N/C(F)=C\S.NC1=NOCC1**

| product | barrier (kcal/mol) | reaction energy (kcal/mol) |
|---|---|---|
| N=C1CCON1C(N)(F)CS | 27.5 | -13.7 |